Calculated reaction energies (gas phase, electronic energies; reactants and products apart; closed-shell steps only)

reaction, reaction energy (kcal/mol)
CC(C)=C=C1CCOC1=C=O -> CC1(C)C#CCCOC#CO1 | +48.6 ± 0.5
CC(C)=C=C1CCOC1=C=O -> C=C(C)/C=C1/CCOC1=C=O | -11.4 ± 0.5
CC(C)=C=C1CCOC1=C=O -> CC#CC1=C(C(C)=O)OCC1 | -21.4 ± 0.5
CC(C)=C=C1CCOC1=C=O -> C=C(C)C#CC(=C=O)OCC | +14.1 ± 0.5
C=CC(/C=C(\F)BN)CC -> C=C.C=C/C=C/C(F)BN | +29.3 ± 0.7
C=CC(/C=C(\F)BN)CC -> C/C=C/C=C(\F)BN.C=C | +25.2 ± 0.7
C=CC(/C=C(\F)BN)CC -> CCC1(/C=C(\F)BN)CC1 | +5.3 ± 0.7
C=CC(/C=C(\F)BN)CC -> C=C.C=C/C=C\C(F)BN | +30.4 ± 0.7
C=CC(/C=C(\F)BN)CC -> C#C.CC/C=C\C(F)BN | +47.1 ± 0.7
CC1N=C1N.OC1=C(O)CC1 -> C[C@@H]1N[C@@]1(N)OC1=C(O)CC1 | -24.8 ± 0.8
CC1N=C1N.OC1=C(O)CC1 -> C[C@@H]1N[C@@]1(N)[C@@]1(O)CC=C1O | -27.3 ± 0.8
CC1N=C1N.OC1=C(O)CC1 -> C[C@@H]1[C@@H](N)N1[C@@]1(O)CCC1=O | -38.3 ± 0.8
CC1N=C1N.OC1=C(O)CC1 -> CC1NC1=N.OC1=CCC1O | +6.7 ± 0.8
C[C@@]1(Cl)[C@H](Br)[C@@H]1[C@](C)(Cl)C=O -> C[C@@](Cl)(Br)/C=C\[C@](C)(Cl)C=O | -4.8 ± 0.8
C[C@@]1(Cl)[C@H](Br)[C@@H]1[C@](C)(Cl)C=O -> C=C(C=O)[C@H]1[C@@H](Br)[C@@]1(C)Cl.Cl | +11.0 ± 0.8
C[C@@]1(Cl)[C@H](Br)[C@@H]1[C@](C)(Cl)C=O -> C/C(C=O)=C1/[C@@H](Br)[C@@]1(C)Cl.Cl | +16.9 ± 0.8
C/C=N/C(CC)(CF)ON -> CC/N=C(\CC)CF.N=O | +32.0 ± 2.1
C/C=N/C(CC)(CF)ON -> C/C=C(CF)\N=C\C.NO | +18.1 ± 0.7
C/C=N/C(CC)(CF)ON -> CC/C(=C/F)ON.CC=N | +27.1 ± 0.7
C=C1O[C@@](CO)(ON)[C@H]1C -> C/C=C(/CO)ON.C=C=O | +15.0 ± 0.7